Isomers, calculated energies in kcal/mol (electronic energies, gas phase; best shapes found; from a machine-learned potential, ±0.7 kcal/mol)

isomer,energy
C/C=N/C[Si](C)(F)CCCO,0.0
C=CN[Si](C)(CF)CCCO,36.3
C/C=N/[Si](C)(CF)CCCO,37.0

---

isomer,energy
C=C(N)/C(C)=C/OC,0.0
COC1CC(N)=C1C,6.7
COC(C)C(C)=C=N,8.4